[R]C(N)C(=O)NC ([1,3] hydrogen shift): calculated barriers against R (gas phase, no zero-point energy; closed-shell steps only; lowest routes found; from a machine-learned potential, ±0.02 eV)

R = isopropenyl: C=C(C)C(N)C(=O)NC → C=C(C)/C(N)=C(/[O-])[NH2+]C

barrier relative to R = H, reaction energy (eV)
aminomethyl: 0.09, 1.87
trimethylsilyl: -0.37, 1.82
H: 0.00, 1.74
silyl: -0.46, 1.66
isopropenyl: -0.24, 1.70
amino: 0.01, 1.81
(R = H: 3.47 eV)